Loss of acetylene, calculated (electronic energies, gas phase; products apart; closed-shell steps only)

(barrier, reaction energy; kJ/mol)
C=CC(C)C#CC=O | C#C.CC=C=CC=O | 289 ± 1 | 137 ± 2
C#CC(C)(N)CC | C#C.CCC(C)=N | 283 ± 2 | 81 ± 2
C=CN(C)/C(Br)=C/C | C#C.CC/C(Br)=N/C | 272 ± 2 | 112 ± 2
C#CO/C(S)=C(\C)N | C#C.C=C(N)C(=O)S | 253 ± 2 | -45 ± 2
C=CP(F)C=O | C#C.O/C=P/F | 272 ± 2 | 196 ± 2
C=CCC(=O)N(C)C | C#C.C=C(O)N(C)C | 338 ± 2 | 254 ± 2
C=C[C@@H]1C[C@H](F)[C@H](F)[C@H]1CO | C#C.OC[C@H]1CC[C@H](F)[C@@H]1F | 505 ± 3 | 164 ± 3
C=C=C(C=C)CO | C#C.CC#CCO | 301 ± 1 | 172 ± 1